[R]C1=CC(=O)OC1=O with vinyl alcohol (addition): calculated barriers against R (electronic energies, gas phase; relative to separate molecules; lowest routes found; machine-learned potential, ±4 kJ/mol)

R = methoxy: C=CO.COC1=CC(=O)OC1=O → COC1=CC(O)(CC=O)OC1=O

| R | barrier (kJ/mol) | reaction energy (kJ/mol) |
|---|---|---|
| dihydroxyboryl | 112 | -73 |
| methoxy | 90 | -58 |
| chloromethyl | 88 | -63 |
| silyl | 78 | -69 |
| fluoromethyl | 88 | -62 |
| aminomethyl | 83 | -66 |
| vinyl | 98 | -64 |